Substituent effects on [R]CC(C)=O (loss of bromomethane), computed (gas phase, no zero-point energy; closed-shell steps only; lowest routes found)

R = bromo: CC(=O)CBr → C=C=O.CBr

barrier, kcal/mol
CC(=O)CC(F)(F)F → C=C=O.CC(F)(F)F: 93.0 ± 0.6
CC(=O)CBr → C=C=O.CBr: 90.0 ± 0.3
CC(=O)CCCl → C=C=O.CCCl: 90.1 ± 0.4
CSCC(C)=O → C=C=O.CSC: 92.4 ± 0.4
CCC(C)=O → C=C=O.CC: 90.9 ± 0.2
COCCC(C)=O → C=C=O.CCOC: 89.0 ± 0.3
CC(=O)CCF → C=C=O.CCF: 90.2 ± 0.4
CC(=O)CC(C)C → C=C=O.CC(C)C: 90.1 ± 0.3
CC(=O)CC1CO1 → C=C=O.CC1CO1: 90.7 ± 0.3
CC(=O)CC(F)F → C=C=O.CC(F)F: 91.3 ± 0.5
CC(C)=O → C.C=C=O: 91.7 ± 0.2
CC(=O)CF → C=C=O.CF: 92.9 ± 0.3
CC(=O)COC(F)(F)F → C=C=O.COC(F)(F)F: 92.7 ± 0.6
CCCC(C)=O → C=C=O.CCC: 89.9 ± 0.2
CC(=O)CC(C)(C)C → C=C=O.CC(C)(C)C: 91.1 ± 0.3
CC(=O)CCl → C=C=O.CCl: 90.5 ± 0.3